Computed reactions, easiest found (electronic energies, gas phase; reactants and products apart; closed-shell steps only; from a machine-learned potential)

**C[SiH2]C(=O)Br.FC=C1NN1**
* Br.C[SiH2]C(=O)N1N/C1=C/F, reaction energy 13 ± 3 kJ/mol, Ea = 155 ± 3 kJ/mol

**C[C@@H]1CC[C@](C)(O)N(C)N1**
* CNNC(C)CCC(C)=O, reaction energy 45 ± 3 kJ/mol, Ea = 167 ± 3 kJ/mol
* C/N=N/[C@H](C)CC[C@H](C)O, reaction energy 50 ± 3 kJ/mol, Ea = 289 ± 9 kJ/mol
* C=N[C@@](C)(O)CC[C@@H](C)N, reaction energy -22 ± 3 kJ/mol, Ea = 317 ± 3 kJ/mol
* C.CC1CCC(=O)N(C)N1, reaction energy -2 ± 3 kJ/mol, Ea = 324 ± 3 kJ/mol
* CCC(C)NN(C)C(C)=O, reaction energy -14 ± 3 kJ/mol, Ea = 381 ± 3 kJ/mol

**CC(C)(N)C(=S)C=O**
* CC1(C)N[C@@]12S[C@@H]2O, reaction energy 85 ± 2 kJ/mol, Ea = 152 ± 2 kJ/mol
* C=C(C)N.OC=C=S, reaction energy 168 ± 2 kJ/mol, Ea = 229 ± 2 kJ/mol
* CC(C)(N)[C]S.[C-]#[O+], reaction energy 197 ± 2 kJ/mol, Ea = 256 ± 2 kJ/mol
* C[C@@]1(N)C[C@@]1(S)C=O, reaction energy 26 ± 2 kJ/mol, Ea = 274 ± 2 kJ/mol

**CC(N)N(C)C(=S)CC(=O)F**
* CC(N)N(C)/C(S)=C\C(=O)F, reaction energy 58 ± 3 kJ/mol, Ea = 183 ± 3 kJ/mol
* CC(N)N(C)C(=S)C=C=O.F, reaction energy 100 ± 3 kJ/mol, Ea = 279 ± 3 kJ/mol
* CC(N)N1CC(=O)CC1=S.F, reaction energy 20 ± 3 kJ/mol, Ea = 280 ± 3 kJ/mol

**CC1(C)BNCON1**
* C=[NH+]BC(C)(C)N[O-], reaction energy 218 ± 9 kJ/mol, Ea = 221 ± 9 kJ/mol
* C=NBC(C)(C)NO, reaction energy 92 ± 2 kJ/mol, Ea = 327 ± 2 kJ/mol
* CC1(C)N[BH-]1/[NH+]=C\O, reaction energy -35 ± 2 kJ/mol, Ea = 345 ± 9 kJ/mol

**C=C(CN)C(CN)CCl**
* C/C(=C/CCl)CN.C=N, reaction energy 89 ± 3 kJ/mol, Ea = 213 ± 3 kJ/mol
* C=C(CN)CC(Cl)CN, reaction energy -9 ± 3 kJ/mol, Ea = 274 ± 3 kJ/mol
* C[C@@]1(CN)[C@H](N)[C@H]1CCl, reaction energy 13 ± 3 kJ/mol, Ea = 283 ± 3 kJ/mol
* C[C@@]1([C@H](CN)CCl)CN1, reaction energy 35 ± 3 kJ/mol, Ea = 319 ± 3 kJ/mol

**CC1=C[SiH2]1.N=C(Cl)C#CBr**
* CC1=C[SiH]1NC(Cl)=C=CBr, reaction energy -209 ± 4 kJ/mol, Ea = 81 ± 4 kJ/mol
* C[C@@]12NC(Cl)=C=C(Br)[C@@H]1[SiH2]2, reaction energy -104 ± 4 kJ/mol, Ea = 98 ± 3 kJ/mol
* C[C@@]12[SiH2][C@@H]1NC(Cl)=C=C2Br, reaction energy -92 ± 4 kJ/mol, Ea = 115 ± 3 kJ/mol
* C=C1[SiH2]C1/C(=C/Br)C(=N)Cl, reaction energy -171 ± 3 kJ/mol, Ea = 139 ± 3 kJ/mol

**O=C=C(COS)C(=O)S**
* O=C=C(COS)C(O)=S, reaction energy 0 ± 3 kJ/mol, Ea = 123 ± 3 kJ/mol
* O=C=C1COSC1(O)S, reaction energy 37 ± 3 kJ/mol, Ea = 162 ± 3 kJ/mol
* O=C(S)C1COSC1=O, reaction energy -95 ± 3 kJ/mol, Ea = 176 ± 3 kJ/mol
* O=C=CCOS.O=C=S, reaction energy -12 ± 3 kJ/mol, Ea = 190 ± 3 kJ/mol
* O=C1SOC/C1=C(\O)S, reaction energy -60 ± 3 kJ/mol, Ea = 192 ± 3 kJ/mol
* O=C/C(=C/OS)C(=O)S, reaction energy 5 ± 3 kJ/mol, Ea = 249 ± 3 kJ/mol